Calculated reaction energies (gas phase, electronic energies; products apart; closed-shell steps only; machine-learned potential, ±0.6 kcal/mol)

C[C@H]1C[C@:2](C)([S:1]C)[CH2:3]S1 → CC1C[C:2](C)=[CH:3]S1.C[SH:1] (loss of methanethiol): broken S1–C2, C3–H4; formed S1–H4; reaction energy 19 kcal/mol

C[C@H]1C[C@:3](C)([S:2][CH3:1])CS1 → C[C@H]1C[C@@H:3](C)CS1.[CH2:1]=[S:2] (fragmentation): broken C1–H4, S2–C3; formed C3–H4; reaction energy 26 kcal/mol

C[C@@H]1SC[C@@:2](C)([S:1]C)[CH2:3]1 → CC1SC[C:2](C)=[CH:3]1.C[SH:1] (loss of methanethiol): broken S1–C2, C3–H4; formed S1–H4; reaction energy 20 kcal/mol

CS[C@]1(C)C[S:1][C@@H:2](C)[CH2:3]1 → CSC(C)(C[SH:1])/[CH:3]=[CH:2]/C (rearrangement): broken S1–C2, C3–H4; formed S1–H4; reaction energy 19 kcal/mol

CS[C@]1(C)C[S:1][C@@H:2]([CH3:3])C1 → CSC(C)(C[SH:1])C[CH:2]=[CH2:3] (rearrangement): broken S1–C2, C3–H4; formed S1–H4; reaction energy 21 kcal/mol

* * *

C[C:3]1([CH2:2][CH3:1])C=[C:4](N)CC1 → C[C:3]1=C[CH:4](N)CC1.[CH2:1]=[CH2:2] (loss of ethylene): broken C1–H5, C2–C3; formed C4–H5; reaction energy 31 kcal/mol

CCC1(C)CCC([NH2:2])=[CH:1]1 → CCC1(C)CCC(=[NH:2])[CH2:1]1 ([1,3] hydrogen shift): broken N2–H3; formed C1–H3; reaction energy -2 kcal/mol

C[CH2:1][C:2]1(C)C=C(N)[CH2:3]C1 → C[C:2]1=CC(N)=[CH:3]C1.C[CH3:1] (loss of ethane): broken C1–C2, C3–H4; formed C1–H4; reaction energy 18 kcal/mol

CC[C:1]1([CH3:2])C=C(N)[CH2:3]C1 → CC[C:1]1=CC(N)=[CH:3]C1.[CH4:2] (loss of methane): broken C1–C2, C3–H4; formed C2–H4; reaction energy 16 kcal/mol

CCC1([CH3:1])CC[C:3](N)=[CH:2]1 → CC[C@@]12CC[C@@H:3](N)[C@@H:2]1[CH2:1]2 (rearrangement): broken C1–H4; formed C1–C2, C3–H4; reaction energy 11 kcal/mol

CCC1(C)C[CH2:3][C:2](N)=[CH:1]1 → CCC(C)(C[CH3:3])[C:1]#[C:2]N (rearrangement): broken C1–H4, C2–C3; formed C3–H4; reaction energy 35 kcal/mol

* * *

ClC1(C[BH:3]N[CH2:2][OH:1])CC1 → ClC1(C[BH-:3]([NH+]=[CH2:2])[OH:1])CC1 ([1,3] shift of a group): broken O1–C2; formed O1–B3; reaction energy 3 kcal/mol

OCNBC[C:1]1([Cl:2])[CH2:3][CH2:4]1 → OCNBC[C:1](=[CH2:3])[CH2:4][Cl:2] (rearrangement): broken C1–Cl2, C3–C4; formed Cl2–C4; reaction energy -6 kcal/mol

OCNB[CH2:1][C:2]1([Cl:3])CC1 → OCNB[CH:1]=[C:2]1CC1.[ClH:3] (loss of hydrogen chloride): broken C1–H4, C2–Cl3; formed Cl3–H4; reaction energy 25 kcal/mol

ClC1(CB[NH:3][CH2:2][OH:1])CC1 → ClC1(CB[NH2:3])CC1.[O:1]=[CH2:2] (loss of formaldehyde): broken O1–H4, C2–N3; formed N3–H4; reaction energy 16 kcal/mol

ClC1(CB[NH:3][CH2:2][OH:1])CC1 → ClC1(CB[N:3]=[CH2:2])CC1.[OH2:1] (loss of water): broken O1–C2, N3–H4; formed O1–H4; reaction energy 24 kcal/mol